Calculated relative energies of isomers, eV (electronic energies, gas phase; best shapes found; ±0.02 eV)

isomer,energy
C=C=C=CC(=O)CN(C)C,0.00
C=C=C=C/C(O)=C\N(C)C,0.27
CN(C)C[C@]12CC#C[C@H]1O2,2.79

isomer,energy
OC[C@H]1C[C@@H](F)CP1,0.00
OC[C@H]1CC[C@@H](F)P1,0.22
O=CCCC(F)CP,0.45

isomer,energy
NC1(F)COC(F)(F)N1,0.00
N=C(N)COC(F)(F)F,0.18
NC(N)=COC(F)(F)F,0.52

isomer,energy
NNc1cc(=O)os1,0.00
NNC(=S)C1OC1=O,0.70
N/N=C(/S)C1OC1=O,1.21

isomer,energy
CC/C(N)=N\C(C)=O,0.00
CC1(O)CCC(=N)N1,0.06
CC(=O)CCC(=N)N,0.19
C=C(O)CCC(=N)N,0.59

isomer,energy
CCOCCC(=O)Cl,0.00
CCOC(Cl)CC=O,0.28
CCOCC(=O)CCl,0.46
CCOCC(Cl)C=O,0.58
CCO/C=C\C(O)Cl,0.70
CCOC[C@H]1O[C@H]1Cl,1.45
CCOC/C=[O+]\[CH-]Cl,3.51